[R]C1=CCC1 with methaniminium (addition): computed barriers against R (electronic energies, gas phase; relative to the pair in contact; lowest routes found; from a machine-learned potential, ±2 kJ/mol)

R = methoxymethyl: C=[NH2+].COCC1=CCC1 → COCC1=CCC1C[NH3+]

| R | barrier (kJ/mol) | reaction energy (kJ/mol) |
|---|---|---|
| H | 38 | -109 |
| dihydroxyboryl | 36 | -135 |
| ethyl | 8 | -108 |
| chloromethyl | 41 | -115 |
| silyl | 32 | -112 |
| methoxymethyl | 70 | -108 |